Easiest reactions found, calculated (electronic energies, gas phase; reactants and products apart; closed-shell steps only; from a machine-learned potential)

# C1CC2NN=C12.C=CC/C=C\O
  CC(C/C=C\O)N1NC2=C1CC2   barrier 214 ± 4 kJ/mol   ΔE 1 ± 4 kJ/mol

---

# FCc1ccc([SiH3])cc1
  C=C1C=CC([SiH3])=CC1F   barrier 299 ± 3 kJ/mol   ΔE 120 ± 3 kJ/mol
  C=C1C=CC(F)([SiH3])C=C1   barrier 383 ± 3 kJ/mol   ΔE 117 ± 3 kJ/mol
  FC=C1C=CC([SiH3])C=C1   barrier 398 ± 3 kJ/mol   ΔE 106 ± 3 kJ/mol
  FCC1=CC2[SiH2]C2=CC1   barrier 435 ± 3 kJ/mol   ΔE 222 ± 3 kJ/mol
  FCC1=C=CC([SiH3])=CC1   barrier 467 ± 3 kJ/mol   ΔE 307 ± 3 kJ/mol

---

# O=C(CCF)/N=C/Br
  C=CC(=O)/N=C/Br.F   barrier 247 ± 2 kJ/mol   ΔE 51 ± 2 kJ/mol
  [O-]C(=C\CF)/[NH+]=C/Br   barrier 265 ± 2 kJ/mol   ΔE 133 ± 2 kJ/mol
  C=C.O=C=NC(F)Br   barrier 292 ± 2 kJ/mol   ΔE 59 ± 2 kJ/mol
  OC(=C\CF)/N=C/Br   barrier 293 ± 2 kJ/mol   ΔE 48 ± 2 kJ/mol

---

# CCC(=N)CC(C)F
  C/C=C/C(=N)CC.F   barrier 249 ± 2 kJ/mol   ΔE 51 ± 2 kJ/mol
  C/C=C\C(=N)CC.F   barrier 261 ± 2 kJ/mol   ΔE 64 ± 2 kJ/mol
  C=CCC(=N)CC.F   barrier 265 ± 2 kJ/mol   ΔE 74 ± 2 kJ/mol
  C=C(N)CC.C=CF   barrier 284 ± 2 kJ/mol   ΔE 132 ± 2 kJ/mol
  C/C=C(\N)CC(C)F   barrier 294 ± 2 kJ/mol   ΔE 9 ± 2 kJ/mol
  CC(C)F.CCC#N   barrier 420 ± 3 kJ/mol   ΔE 18 ± 2 kJ/mol
  CC.CC(F)CC#N   barrier 421 ± 2 kJ/mol   ΔE 26 ± 2 kJ/mol

---

# CN1CCCCC1O
  CNCCCCC=O   barrier 172 ± 2 kJ/mol   ΔE 55 ± 2 kJ/mol
  CCCCN(C)C=O   barrier 338 ± 2 kJ/mol   ΔE -19 ± 2 kJ/mol

---

# CC(=O)CCC(=O)/N=C/C1CCC1
  CCCC=C=NC(=O)CCC(C)=O   barrier 489 ± 4 kJ/mol   ΔE 25 ± 4 kJ/mol

---

# C#CCc1ccc(CC#N)cc1
  N#CCC1=CC2C=CC=C2C=C1   barrier 285 ± 4 kJ/mol   ΔE -19 ± 4 kJ/mol

---

# C#CCPOC.C=C(Cl)[C-]1C2O[S+]12
  COPCC1=CC2OSC2=C(Cl)C1   barrier 98 ± 4 kJ/mol   ΔE -225 ± 4 kJ/mol
  COPC/[C-]=C\C/C(Cl)=C1/C2O[S+]12   barrier 119 ± 9 kJ/mol   ΔE 96 ± 9 kJ/mol
  COPC=C=CC(C)(Cl)[C-]1C2O[S+]12   barrier 159 ± 4 kJ/mol   ΔE -114 ± 4 kJ/mol

---

# CS/C(C)=C\S.O=C(Cl)C1NN1
  CS/C(C)=C\SC(=O)C1NN1.Cl   barrier 94 ± 4 kJ/mol   ΔE -34 ± 4 kJ/mol
  CS[C@@](C)(C=S)O[C@H](Cl)C1NN1   barrier 148 ± 4 kJ/mol   ΔE 4 ± 4 kJ/mol
  CS/C(C)=C\SCl.O=CC1NN1   barrier 307 ± 9 kJ/mol   ΔE 54 ± 4 kJ/mol

---

# Br.FC(F)c1ccccc1
  FC(F)[C@H]1C=C[C@H](Br)C=C1   barrier 176 ± 3 kJ/mol   ΔE 51 ± 3 kJ/mol
  FC(F)C1(Br)C=CC=CC1   barrier 183 ± 3 kJ/mol   ΔE 55 ± 3 kJ/mol
  FC(F)[C@@H]1C=CC=C[C@H]1Br   barrier 185 ± 3 kJ/mol   ΔE 51 ± 3 kJ/mol
  FC(F)C1=CCC(Br)C=C1   barrier 189 ± 3 kJ/mol   ΔE 48 ± 3 kJ/mol
  FC(F)C1=CC(Br)CC=C1   barrier 192 ± 3 kJ/mol   ΔE 50 ± 3 kJ/mol
  FC(F)C1=CC=CCC1Br   barrier 196 ± 3 kJ/mol   ΔE 47 ± 3 kJ/mol

---

# CC#Cc1ccccc1.O=[N+]([O-])O
  CC1=C(c2ccccc2)ON(O)O1   barrier 136 ± 4 kJ/mol   ΔE -89 ± 4 kJ/mol
  C=C=Cc1ccccc1.O=[N+]([O-])O   barrier 165 ± 4 kJ/mol   ΔE 11 ± 4 kJ/mol
  CC#CC1=C[C@@H]2ON(O)O[C@@H]2C=C1   barrier 192 ± 4 kJ/mol   ΔE 103 ± 4 kJ/mol
  CC#C[C@@]12C=CC=C[C@@H]1ON(O)O2   barrier 210 ± 4 kJ/mol   ΔE 123 ± 4 kJ/mol
  CC#C[C@@H]1C=CC=C[C@H]1O[N+](=O)[O-]   barrier 217 ± 4 kJ/mol   ΔE 96 ± 4 kJ/mol

---

# C=P.OB(O)c1ccccc1
  OB(O)[C@]12C=C[C@H](C=C1)CP2   barrier 81 ± 3 kJ/mol   ΔE -20 ± 3 kJ/mol
  OB(O)[C@]12C=C[C@H](C=C1)PC2   barrier 84 ± 3 kJ/mol   ΔE -9 ± 3 kJ/mol
  C=PC1C=CC(B(O)O)=CC1   barrier 189 ± 3 kJ/mol   ΔE 30 ± 3 kJ/mol
  C=PC1(B(O)O)C=CCC=C1   barrier 197 ± 4 kJ/mol   ΔE 32 ± 3 kJ/mol
  C=PC1(B(O)O)C=CC=CC1   barrier 215 ± 4 kJ/mol   ΔE 36 ± 3 kJ/mol